Calculated barriers for different R in [R]C=C=C with isoprene ([4+2] cycloaddition) (gas phase, electronic energies; relative to separate molecules; lowest routes found; machine-learned potential)

R = methoxy: C=C=COC.C=CC(=C)C → C=C1CC(C)=CCC1OC

| R | barrier (kJ/mol) | reaction energy (kJ/mol) |
|---|---|---|
| fluoromethyl | 102 ± 3 | -238 ± 3 |
| carbamoyl | 86 ± 3 | -231 ± 3 |
| H | 109 ± 1 | -235 ± 1 |
| carboxy | 81 ± 2 | -230 ± 2 |
| acetyl | 95 ± 2 | -221 ± 2 |
| methoxy | 98 ± 2 | -240 ± 2 |
| trifluoromethyl | 95 ± 4 | -244 ± 4 |
| difluoromethyl | 104 ± 3 | -238 ± 3 |
| vinyl | 93 ± 2 | -218 ± 2 |
| dihydroxyboryl | 100 ± 3 | -200 ± 3 |